Calculated reaction path (gas phase, electronic energies; ±0.02 eV)

O[C@@]12CNN[C@]1(Cl)N2 → Cl.N=C1NNCC1=O (loss of hydrogen chloride)

Start (Å)
O -0.92 -0.63 1.73
C -0.29 -0.02 0.68
C 1.22 -0.04 0.62
N 1.53 0.31 -0.79
N 0.40 -0.05 -1.62
C -0.72 -0.05 -0.71
Cl -2.13 -0.93 -1.23
N -0.84 1.20 0.03
H -1.67 -1.13 1.39
H 1.57 -1.04 0.86
H 1.69 0.68 1.28
H 1.56 1.31 -0.85
H 0.55 -1.01 -1.93
H -1.80 1.32 0.34

Saddle point (Å), 1.25 eV above the start
O -0.95 -0.78 1.57
C -0.21 -0.24 0.68
C 1.27 -0.15 0.67
N 1.60 0.27 -0.71
N 0.41 0.09 -1.53
C -0.67 0.26 -0.60
Cl -2.17 -1.27 -1.01
N -1.11 1.49 -0.41
H -1.78 -1.04 1.06
H 1.65 -1.16 0.86
H 1.68 0.52 1.42
H 1.76 1.26 -0.71
H 0.41 -0.87 -1.87
H -1.75 1.54 0.39

Product (Å), -0.85 eV from the start
O -0.74 -0.84 1.28
C 0.03 -0.29 0.53
C 1.54 -0.30 0.58
N 1.96 0.76 -0.34
N 0.83 1.07 -1.16
C -0.33 0.45 -0.74
Cl -3.88 -1.40 0.84
N -1.44 0.47 -1.36
H -2.66 -1.18 1.18
H 1.88 -1.27 0.22
H 1.92 -0.15 1.59
H 2.13 1.60 0.20
H 1.03 1.06 -2.15
H -2.13 -0.07 -0.85

Changing bonds at start, saddle and product (Å; atoms numbered as listed): O1–H9 0.96, 1.00, 1.95; C2–N8 1.49, 2.24, 2.51; C6–Cl7 1.73, 2.18, 4.31; Cl7–H9 2.66, 2.12, 1.29